Computed reactions, easiest found (gas phase, electronic energies; reactants and products apart; ±2 kJ/mol)

reaction, barrier, reaction energy (kJ/mol)
Cl.O=C=CCCC(=O)O>>O=C(O)CCCC(=O)Cl,70,-122
Cl.O=C=CCCC(=O)O>>O=C=CCCC(O)(O)Cl,110,30
Cl.O=C=CCCC(=O)O>>O=C(O)CCCCl.[C-]#[O+],153,-77
Cl.O=C=CCCC(=O)O>>O=C(O)CC/C=C(\O)Cl,168,-43
C#N.O=C=CCS>>C=CC(=O)/N=C\S,143,-87
C#N.O=C=CCS>>N=CC(=O)/C=C\S,159,-76
C#N.O=C=CCS>>N=CC(=O)/C=C/S,169,-71
C#N.O=C=CCS>>O=C1N=CC1CS,171,-40
C#N.O=C=CCS>>N=COC#CCS,192,93
C#N.O=C=CCS>>N=CSCC=C=O,219,-56
C#N.CC(=C=O)C(N)=O>>Cc1c(N)ocnc1=O,78,-88
C#N.CC(=C=O)C(N)=O>>C/C(C(=O)C#N)=C(\N)O,87,-92
C#N.CC(=C=O)C(N)=O>>CC1=C([O-])[NH2+]C=NC1=O,142,44
C#N.CC(=C=O)C(N)=O>>C=C(C(N)=O)C(=O)C=N,162,-39
C#N.CC(=C=O)C(N)=O>>C=NC(=O)C(=C)C(N)=O,170,-50
C#N.CC(=C=O)C(N)=O>>CC1(C(N)=O)C=NC1=O,172,-32
C#N.CC(=C=O)C(N)=O>>C=NOC(=N)C(C)=C=O,309,171
C#N.O=C=CCBr>>N=CC(=O)/C=C\Br,172,-36
C#N.O=C=CCBr>>[C-]#[N+]C(=O)CCBr,175,-45
C#N.O=C=CCBr>>N=COC#CCBr,191,99
C#N.O=C=CCBr>>C=NC(=O)/C=C\Br,192,-33
C#N.O=C=CCBr>>[C-]#[N+]/C(O)=C/CBr,283,1